Reactions found by calculation (electronic energies, gas phase; ±0.5 kcal/mol)

reactant: O=[N:3][N:2]=C=[NH:1]
product: O=[N:3][NH:1]C#[N:2]
bonds: broken N2-N3; formed N1-N3
barrier: 18 kcal/mol
reaction energy: -8 kcal/mol